Lowest calculated barriers found (gas phase, electronic energies; products apart; closed-shell steps only; ±3 kJ/mol)

Reactant: NC/C=C\C=N/C(N)=O
Product: NCC1C=CN=C(N)O1
Reaction energy: -7 kJ/mol
Barrier: 103 kJ/mol

Reactant: NC/C=C\C=N/C(N)=O
Product: NC(=O)/N=C\CC1CN1
Reaction energy: 41 kJ/mol
Barrier: 279 kJ/mol

Reactant: NC/C=C\C=N/C(N)=O
Product: N/C=C/[C@@H]1C=N[C@@H](N)O1
Reaction energy: 53 kJ/mol
Barrier: 300 kJ/mol

Reactant: NC/C=C\C=N/C(N)=O
Product: N=C1N=CCC(CN)O1
Reaction energy: 27 kJ/mol
Barrier: 322 kJ/mol

Reactant: NC/C=C\C=N/C(N)=O
Product: N=C1N=CC(CCN)O1
Reaction energy: 15 kJ/mol
Barrier: 324 kJ/mol

Reactant: NC/C=C\C=N/C(N)=O
Product: NCCC1C=NC(=O)N1
Reaction energy: -49 kJ/mol
Barrier: 335 kJ/mol

Reactant: CS(=O)/N=C\C=C/Cl
Product: CS1=NC=CC(Cl)O1
Reaction energy: 46 kJ/mol
Barrier: 115 kJ/mol

Reactant: CS(=O)/N=C\C=C/Cl
Product: [CH2-][S+](O)/N=C\C=C/Cl
Reaction energy: 146 kJ/mol
Barrier: 230 kJ/mol

Reactant: CS(=O)/N=C\C=C/Cl
Product: [CH2-][S+]1N=CC(CCl)O1
Reaction energy: 77 kJ/mol
Barrier: 299 kJ/mol

Reactant: COc1ccc(/C=C/C=N)cc1
Product: C#N.C=Cc1ccc(OC)cc1
Reaction energy: 60 kJ/mol
Barrier: 437 kJ/mol